Calculated reaction path (gas phase, electronic energies; from a machine-learned potential, ±4 kJ/mol)

C#COC[BH-](O)[S+](O)CC#CCl → C#COC[BH-]([OH2+])SOC(Cl)=C=C

20
reactant, positions in Å
O -0.9 0.7 -2.0
S -1.8 0.4 -0.7
C -2.1 2.0 0.1
C -0.8 2.8 0.2
C 0.2 3.4 0.3
Cl 1.6 4.2 0.4
H 0.0 0.7 -1.6
H -2.5 1.7 1.1
H -2.8 2.5 -0.5
C 2.7 -2.7 -0.4
C 1.8 -2.7 0.3
O 0.8 -2.6 1.1
C -0.4 -1.9 0.5
B -0.1 -0.3 0.5
O 0.9 0.1 -0.3
H 3.6 -2.8 -1.0
H -1.2 -2.2 1.2
H -0.6 -2.4 -0.5
H -0.3 0.3 1.5
H 1.5 -0.6 -0.6

20
transition state, 140 kJ/mol above the reactant
O -1.1 0.9 -1.8
S -1.9 0.4 -0.5
C -1.7 2.1 0.5
C -0.6 2.7 -0.1
C -0.1 2.3 -1.2
Cl 1.0 2.6 -2.4
H 0.6 1.0 0.3
H -1.6 1.7 1.6
H -2.6 2.6 0.4
C 2.9 -1.7 0.5
C 1.8 -2.3 0.4
O 0.6 -2.8 0.3
C -0.4 -1.9 -0.4
B -0.7 -0.7 0.5
O 0.5 0.2 0.8
H 3.9 -1.4 0.5
H -1.2 -2.6 -0.6
H 0.1 -1.7 -1.4
H -1.3 -0.9 1.5
H 1.4 -0.3 0.7

20
product, +37 kJ/mol relative to the reactant
O -1.2 0.5 -2.1
S -2.3 -0.2 -0.9
C -0.3 2.9 0.5
C -0.4 2.2 -0.6
C -0.6 1.6 -1.8
Cl 0.1 2.3 -3.2
H -0.5 0.7 1.0
H 0.6 2.8 1.1
H -1.0 3.6 0.8
C 2.4 -1.2 1.6
C 1.7 -2.0 0.9
O 0.9 -2.7 0.1
C 0.0 -1.9 -0.7
B -1.2 -1.2 0.1
O -0.5 -0.2 1.3
H 3.1 -0.7 2.1
H -0.4 -2.6 -1.4
H 0.6 -1.2 -1.3
H -1.9 -2.0 0.7
H 0.4 -0.5 1.5

Changing bonds at start, saddle and product (Å; atoms numbered as listed): O1–H7 1.00, 2.64, 3.18; S2–C3 1.81, 1.95, 3.89; O1–C5 3.65, 1.79, 1.35; H7–O15 1.71, 0.99, 0.97